Isomers, calculated energies in kJ/mol (gas phase, electronic energies; best shapes found; machine-learned potential, ±3 kJ/mol)

isomer,energy
CC(=N)NCCF,0
C/C(N)=N/CCF,5
C=C(N)NCCF,46
C=C([NH-])[NH2+]CCF,216
C=C([NH3+])[N-]CCF,219

isomer,energy
CC1NC(=O)COC1(C)C,0
CC1N=C(O)COC1(C)C,42
COC(C)(C)C(C)N=C=O,59
CC(C)=C(C)/N=C(/O)CO,98
CC1[N-]C([OH2+])=COC1(C)C,383

isomer,energy
C/N=C/C(C)(C)CC=C=O,0
C=C(C)CC(C=O)/C=N/C,12
C=N[C@@H]1[C@H](C=O)CC1(C)C,25
C=C(C)CC(C=O)/C=N\C,33

isomer,energy
C[C@@]12CC[C@@H](CCC1=N)C2,0
C[C@@]12CC[C@@H](CC=C1N)C2,13
CC1(C)CCC=CC=C1N,76
C/C=C(/N)C1(C)CC=CC1,108